Easiest reactions found, calculated (gas phase, no zero-point energy; relative to the pair in contact; products in contact; ±0.8 kcal/mol)

From C=NCc1ccc(OC)cc1.[OH-]

| product | barrier (kcal/mol) | reaction energy (kcal/mol) |
|---|---|---|
| C=NCc1c[c-]c(OC)cc1.O | 6 | 4 |
| C=NCc1[c-]cc(OC)cc1.O | 7 | 7 |
| C=C1C=CC(OC)=CC1.O.[C-]#N | 65 | -7 |
| C=NC[O-].COc1ccccc1 | 85 | 0 |